Isomers by computed energy, kJ/mol (electronic energies, gas phase; best shapes found; machine-learned potential, ±2 kJ/mol)

| isomer | energy |
|---|---|
| NC/C(C=O)=C\O | 0 |
| NC/C(C=O)=C/O | 8 |
| NCC1=COC1O | 141 |

---

| isomer | energy |
|---|---|
| FC1CCOC=N1 | 0 |
| FC1N=CCCO1 | 14 |
| O=CCC/N=C/F | 48 |
| OC/C=C\N=C/F | 78 |
| OC/C=C\N=C\F | 82 |